Calculated reaction energies (gas phase, no zero-point energy; reactants and products apart; closed-shell steps only)

C[N:2](C(Cl)=[CH2:1])[NH:3][CH2:4]C → C/[N:2]=C(\Cl)[CH3:1].C[CH:4]=[NH:3] (fragmentation): broken N2–N3, C4–H5; formed C1–H5; energy change -18.7 ± 0.6 kcal/mol

C=C(Cl)[N:1](C)[NH:2][CH2:3]C → C=C(Cl)[NH:1]C.C[CH:3]=[NH:2] (fragmentation): broken N1–N2, C3–H4; formed N1–H4; energy change -6.0 ± 0.6 kcal/mol


F/C=[C:1]1/N=C[CH2:2]1 → FC=[C:1]=NC=[CH2:2] (ring opening): broken C1–C2; energy change 9.9 ± 0.4 kcal/mol

F/[CH:1]=C1/N=C[CH2:2]1 → F[CH2:1]C1=[CH:2]C=N1 ([1,3] hydrogen shift): broken C2–H3; formed C1–H3; energy change 31.6 ± 0.4 kcal/mol

F/[CH:1]=[C:2]1\[CH2:3][CH:4]=[N:5]1 → F[CH:1]([C:2]#[N:5])[CH:4]=[CH2:3] (rearrangement): broken C2–C3, C4–N5; formed C1–C4; energy change -25.5 ± 0.4 kcal/mol


CPN(CS)[CH3:3].C[C@H]1[BH:1][C@:2]1(C)F → CPN(CS)[CH2:3][BH:1][C@H](C)[C@@H:2](C)F (two become one): broken B1–C2, C3–H4; formed B1–C3, C2–H4; energy change -49.0 ± 0.8 kcal/mol


C[C@@H]1[C@@H]2[C@H:3]([O:2]C(F)=[N:1]1)[NH:4]2 → C[C@H]([C@@H]1[CH:3]=[N:4]1)[NH:1]C(F)=[O:2] (rearrangement): broken O2–C3, N4–H5; formed N1–H5; energy change -2.0 ± 0.6 kcal/mol

C[C@H]1N=[C:1](F)[O:2][C@H:3]2[C@@H]1[NH:4]2 → C[C@H]1N=[C:1](F)[NH:4][C@H]1[CH:3]=[O:2] (rearrangement): broken C1–O2, C3–N4; formed C1–N4; energy change -17.7 ± 0.6 kcal/mol

C[C@H:1]1N=C(F)[O:2][C@@H:3]2N[C@H:4]12 → C/[CH:1]=N\C(F)=[O:2].N1[CH:3]=[CH:4]1 (retro-[4+2] cycloaddition): broken C1–C4, O2–C3; energy change 64.9 ± 0.6 kcal/mol

C[C@H]1N=C(F)O[C@@H:1]2[NH:2][C@H:3]12 → CC1N=C(F)O[CH2:1][N:2]=[CH:3]1 (rearrangement): broken C1–C3, N2–H4; formed C1–H4; energy change -3.1 ± 0.6 kcal/mol

FC1=[N:3][C@H:2]([CH3:1])[C@H]2N[C@H]2O1 → FC(O[C@@H]1N[C@@H]1[CH:2]=[CH2:1])=[NH:3] (rearrangement): broken C1–H4, C2–N3; formed N3–H4; energy change 14.6 ± 0.6 kcal/mol


CC(CS)[N:2]=[CH2:1].C[NH:3]CP → CC(CS)[NH:2][CH2:1][N:3](C)CP (addition): broken N3–H4; formed C1–N3, N2–H4; energy change -15.2 ± 0.7 kcal/mol

CC(CS)[N:2]=[CH2:1].CNC[PH2:3] → CNC[PH:3][CH2:1][NH:2]C(C)CS (addition): broken P3–H4; formed C1–P3, N2–H4; energy change -19.4 ± 0.7 kcal/mol


CC[C:1]1(N)C=C(O)[O:2][C:3](C)=[N:4]1 → CC/[C:1](N)=C\C(O)=[O:2].C[C:3]#[N:4] (retro-[4+2] cycloaddition): broken C1–N4, O2–C3; energy change -7.8 ± 0.8 kcal/mol

CCC1(N)C=[C:1]([OH:2])[O:3]C(C)=N1 → CCC(N)(C=[C:1]=[O:2])/N=C(/C)[OH:3] (rearrangement): broken C1–O3, O2–H4; formed O3–H4; energy change 8.9 ± 0.8 kcal/mol

C[C:4]1=N[C:3](N)([CH2:2][CH3:1])C=C(O)O1 → C[CH:4]1N=[C:3](N)C=C(O)O1.[CH2:1]=[CH2:2] (loss of ethylene): broken C1–H5, C2–C3; formed C4–H5; energy change 19.4 ± 0.8 kcal/mol

CCC1([NH2:1])N=C(C)OC(O)=[CH:2]1 → CCC1([NH3+:1])N=C(C)OC(O)=[C-:2]1 ([1,3] hydrogen shift): broken C2–H3; formed N1–H3; energy change 57.8 ± 0.8 kcal/mol

CC1=N[C:3](N)([CH2:2][CH3:1])C=[C:4](O)O1 → CC1=N[C:3](N)=C[CH:4](O)O1.[CH2:1]=[CH2:2] (loss of ethylene): broken C1–H5, C2–C3; formed C4–H5; energy change 21.9 ± 0.8 kcal/mol

CC[C:1]1(N)N=C(C)[O:4][C:3](O)=[CH:2]1 → CC/[C:1](N)=N\C(C)=[O:4].O[C:3]#[CH:2] (retro-[4+2] cycloaddition): broken C1–C2, C3–O4; energy change 46.4 ± 0.8 kcal/mol


C=N[O:1][CH2:2]/C(C)=C\[OH:3] → C=N[OH:1].CC(C=[O:3])=[CH2:2] (fragmentation): broken O1–C2, O3–H4; formed O1–H4; energy change 5.1 ± 0.6 kcal/mol

C/C([CH2:3][O:2]N=[CH2:1])=[CH:4]/O → CC(=[CH2:3])[CH:4](O)[CH2:1]N=[O:2] ([3,3] sigmatropic shift): broken O2–C3; formed C1–C4; energy change 8.5 ± 0.6 kcal/mol

C/C(=C/O)C[O:3][N:2]=[CH2:1] → C/C(=C/O)C[OH:3].[CH:1]#[N:2] (loss of hydrogen cyanide): broken C1–H4, N2–O3; formed O3–H4; energy change -25.4 ± 0.6 kcal/mol


C=CCC[C:1](C)(C=[CH2:2])[CH2:3][CH3:4] → C=CCC/[C:1](C)=C/[CH3:2].[CH2:3]=[CH2:4] (loss of ethylene): broken C1–C3, C4–H5; formed C2–H5; energy change 23.5 ± 0.4 kcal/mol